Computed reactions and their energies (gas phase, no zero-point energy; products apart, ions in contact; closed-shell steps only; from a machine-learned potential, ±0.7 kcal/mol)

C=C1NC[O:1][C:2]1(C(C)C)[CH3:3]>>C=C(NC[OH:1])[C:2](C(C)C)=[CH2:3]
broken O1-C2, C3-H4; formed O1-H4
reaction energy 10.5 kcal/mol

C=C1C(C)(C(C)C)[O:3][CH2:2][NH:1]1>>C=C(C(C)(C(C)C)[OH:3])[N:1]=[CH2:2]
broken N1-H4, C2-O3; formed O3-H4
reaction energy 9.3 kcal/mol

CC(C)C1(C)OC[NH:2]C1=[CH2:1]>>CC(C)C1(C)OC[N:2]=C1[CH3:1]
broken N2-H3; formed C1-H3
reaction energy -12.0 kcal/mol

CC(C)[C:4]1(C)C(=[CH2:1])N[CH2:2][O:3]1>>CC(C)/[C:4](C)=C(/N[CH:2]=[O:3])[CH3:1]
broken C2-H5, O3-C4; formed C1-H5
reaction energy -13.7 kcal/mol

C=C1N[CH2:1][O:2][C:3]1(C)C(C)C>>C=C(N[CH:1]=[O:2])[CH:3](C)C(C)C
broken C1-H4, O2-C3; formed C3-H4
reaction energy -12.3 kcal/mol

CC(C)[C:4]1(C)C(=[CH2:1])N[CH2:2][O:3]1>>CC(C)/[C:4](C)=C(\N[CH:2]=[O:3])[CH3:1]
broken C2-H5, O3-C4; formed C1-H5
reaction energy -13.0 kcal/mol

---

CC[C@H]1CN[C@@:1](C)([Cl:2])OC1>>CCC1C[NH+]=[C:1](C)OC1.[Cl-:2]
broken C1-Cl2
reaction energy -1.7 kcal/mol

CC[C@H]1CN[C@:1](Cl)([CH3:2])[O:3]C1>>CCC(CN[C:1](Cl)=[CH2:2])C[OH:3]
broken C1-O3, C2-H4; formed O3-H4
reaction energy 22.5 kcal/mol

CC[C@@H]1CO[C@:2]([CH3:3])([Cl:4])[NH:1]C1>>CCC1CO[C:2](=[CH2:3])[NH:1]C1.[ClH:4]
broken N1-H5, C2-Cl4, C3-H6; formed N1-H6, Cl4-H5
reaction energy 25.7 kcal/mol

CC[C@@H:1]1CO[C@](C)(Cl)[NH:3][CH2:2]1>>CC[CH2:1]COC(C)(Cl)[N:3]=[CH2:2]
broken C1-C2, N3-H4; formed C1-H4
reaction energy 21.5 kcal/mol

---

CCC(/C(=C\[CH3:2])CO)=[CH:1]/C>>CCC(=C(C=[CH2:2])CO)[CH2:1]C
broken C2-H3; formed C1-H3
reaction energy 2.5 kcal/mol

C/C=[C:2](\C(CC)=[CH:1]/C)[CH2:3][OH:4]>>CC=[C:2]=C(CC)[CH2:1]C.[CH2:3]=[O:4]
broken C2-C3, O4-H5; formed C1-H5
reaction energy 31.2 kcal/mol

C/C=C(C[OH:3])\[C:2](CC)=[CH:1]/C>>C/C=C1/C[O:3][C:2]1(CC)[CH2:1]C
broken O3-H4; formed C1-H4, C2-O3
reaction energy 7.0 kcal/mol

C/C=C(CC)\[C:1](=C/C)[CH2:2][OH:3]>>C/C=C(CC)\[CH:1]=C/C.[CH2:2]=[O:3]
broken C1-C2, O3-H4; formed C1-H4
reaction energy 20.2 kcal/mol

C/C=[C:1](\C(=C/[CH3:3])CO)[CH2:2]C>>CC=[C:1]=C(C=[CH2:3])CO.C[CH3:2]
broken C1-C2, C3-H4; formed C2-H4
reaction energy 34.4 kcal/mol